Lowest calculated barriers found (electronic energies, gas phase; relative to the pair in contact; machine-learned potential, ±0.5 kcal/mol)

reaction, barrier, reaction energy (kcal/mol)
C[C+](C)C.FCBr >> CC(C)C[Br+]CF  18  9